Lowest calculated barriers found (electronic energies, gas phase; products apart; from a machine-learned potential)

From O=NC(CCF)c1ccccc1

| product | reaction energy (kcal/mol) | barrier (kcal/mol) | kind |
|---|---|---|---|
| [O-]/[NH+]=C(/CCF)c1ccccc1 | -9 ± 1 | 48 ± 1 | [1,2] hydrogen shift |
| O/N=C(\CCF)c1ccccc1 | -20 ± 1 | 63 ± 1 | [1,3] hydrogen shift |
| C=CF.O=N/C=C1/C=CC=CC1 | 49 ± 1 | 72 ± 1 |  |
| O/N=C(/CCF)c1ccccc1 | -17 ± 1 | 85 ± 1 |  |

From C[C@@H](N=O)[C@@H]1CO1

| product | reaction energy (kcal/mol) | barrier (kcal/mol) | kind |
|---|---|---|---|
| C/C=N/OCC=O | -27 ± 1 | 46 ± 2 |  |
| C/C=C/OCN=O | -2 ± 1 | 53 ± 1 |  |
| C/C(=C/CO)N=O | -15 ± 1 | 53 ± 1 |  |
| CC(CC=O)N=O | -24 ± 1 | 60 ± 2 |  |
| CC(=O)C(C)N=O | -28 ± 1 | 61 ± 2 |  |
| C/C(=N/O)C1CO1 | -18 ± 1 | 63 ± 1 | [1,3] hydrogen shift |

From O=NC(Cl)CS

| product | reaction energy (kcal/mol) | barrier (kcal/mol) | kind |
|---|---|---|---|
| [O-][NH+]1SCC1Cl | 14 ± 1 | 30 ± 2 |  |
| [O-]NC(Cl)C=[SH+] | 24 ± 1 | 45 ± 1 | [1,3] hydrogen shift |
| C=CCl.O=NS | 18 ± 1 | 47 ± 1 |  |
| Cl.O=N/C=C\S | 10 ± 1 | 67 ± 1 | loss of hydrogen chloride |

From O=NC(CCl)CCl

| product | reaction energy (kcal/mol) | barrier (kcal/mol) | kind |
|---|---|---|---|
| C=CCCl.O=NCl | 20 ± 1 | 39 ± 1 |  |
| [O-][NH+]=C(CCl)CCl | -7 ± 1 | 49 ± 1 | [1,2] hydrogen shift |
| O=NCC(Cl)CCl | -2 ± 1 | 49 ± 2 |  |
| C=C(CCl)N=O.Cl | 13 ± 1 | 61 ± 1 | loss of hydrogen chloride |
| ON=C(CCl)CCl | -18 ± 1 | 63 ± 1 | [1,3] hydrogen shift |
| [O-]/[N+](=C/CCl)CCl | 2 ± 1 | 64 ± 1 | [1,2] shift of a group |